Addition, calculated (gas phase, electronic energies; relative to separate molecules; closed-shell steps only; from a machine-learned potential)

(barrier, reaction energy; kJ/mol)
Br.CC(=C=O)C(C)C>>CC(C)C(C)C(=O)Br  34 ± 2  -130 ± 3
CC(=O)O.CN(C)CC=C=O>>CC(=O)OC(=O)CCN(C)C  63 ± 3  -105 ± 3
C#CN1CC1=C.CS/C(S)=C/Cl>>C#CN1CC1(C)S/C(=C\Cl)SC  122 ± 4  -151 ± 4
C=COC.CC(=C=O)CC#N>>C=C(CC#N)C(=O)CCOC  126 ± 9  -122 ± 3
CS/C(Cl)=C/O.S=CCl>>CS/C(Cl)=C/OC(S)Cl  155 ± 3  -30 ± 3
C=COC.O=C=CCc1ccco1>>CO[C@H](C)[C@@H]1C=CO/C1=C\C=C=O  166 ± 2  -48 ± 2
O=C=CCCCO.c1cc[nH]c1>>O=C(CCCCO)n1cccc1  194 ± 4  -150 ± 4
CC(=C=O)C#N.NN>>CC(=C=O)C(=N)NN  197 ± 2  -81 ± 2
CP(C)CC=C=O.P>>CP(C)CCC(=O)P  201 ± 2  -113 ± 2
N#CCC=C=O.NN>>N#CCC([C]O)NN  206 ± 2  110 ± 2
CCC=C=O.Cl>>CCC(Cl)C=O  218 ± 9  -72 ± 2
O=C=CCC(=O)O.P>>O=C=CCC(O)(O)P  232 ± 2  11 ± 2
CCO.O=C=CCCl>>O=C(CCO)CCCl  237 ± 2  -132 ± 2
CP(C)C.O=C=CCC(F)F>>CP(C)CC(=O)CCC(F)F  247 ± 3  -132 ± 3
C=CC=C.CC(=O)C(C)=C=O>>C=CC(=C)C(C)(O)C(C)=C=O  322 ± 2  -8 ± 2